Loss of methanethiol, calculated (electronic energies, gas phase; products apart; closed-shell steps only; ±0.6 kcal/mol)

(reaction energy; kcal/mol)
CNCC(C)(CS)SC | CNC/C(C)=C\S.CS | 22.1
CSC(C[SiH2]CN)/C(Cl)=C\N | CS.N=C/C(Cl)=C\C[SiH2]CN | 19.7
CNCC(C)(CS)SC | C=C(CS)CNC.CS | 24.9
C/C=C/C(N)(CON)SC | C/C=C/C(=N)CON.CS | 16.3
CSCCCC=C(C)C | C=CCC=C(C)C.CS | 24.5